Calculated reactions, lowest barriers found (gas phase, no zero-point energy; from a machine-learned potential, ±0.6 kcal/mol)

Reactions of CN(/C=C\F)CP(C)C

| product | barrier (kcal/mol) | reaction energy (kcal/mol) | kind |
|---|---|---|---|
| C/[N+](=C/CF)[CH-]P(C)C | 50.5 | +17.5 | [1,4] hydrogen shift |